Calculated reaction energies (gas phase, electronic energies; products apart; closed-shell steps only)

# N#C[C@H](CCN)[C@H]1CO1

| product | reaction energy (kJ/mol) | kind |
|---|---|---|
| N#C/C(=C/CO)CCN | -66 ± 3 |  |
| CC(=O)C(C#N)CCN | -125 ± 3 |  |
| N#CC(CC=O)CCN | -92 ± 3 |  |
| C=C[C@@H](C#N)[C@H]1CO1.N | 72 ± 3 | loss of ammonia |
| C=CN.N=C=CC1CO1 | 191 ± 3 |  |
| NCC[C@@]1([C@H]2CO2)C=N1 | 174 ± 3 |  |

# N#CCCOC(F)(F)F

| product | reaction energy (kJ/mol) | kind |
|---|---|---|
| C=CC#N.OC(F)(F)F | 58 ± 3 |  |
| N#CCCF.O=C(F)F | 48 ± 3 |  |
| N=C=CCOC(F)(F)F | 107 ± 3 |  |
| CC(C#N)OC(F)(F)F | 13 ± 3 |  |
| C=COC(F)(F)F.[C-]#[NH+] | 187 ± 3 |  |
| C#N.C=COC(F)(F)F | 124 ± 3 | loss of hydrogen cyanide |

# COC(=O)C(C#N)C[SiH3]

| product | reaction energy (kJ/mol) | kind |
|---|---|---|
| CO[C@H]1O[SiH2]C[C@@H]1C#N | -94 ± 3 |  |
| CO[SiH2]CC(C#N)C=O | -62 ± 3 |  |
| CO/C(O)=C(/C#N)C[SiH3] | 66 ± 3 | [1,3] hydrogen shift |
| CO.N#CC(=C=O)C[SiH3] | 164 ± 3 | loss of methanol |
| COC(=O)C1C=N[SiH2]C1 | -72 ± 3 |  |
| C=[SiH2].COC(=O)C=C=N | 255 ± 3 |  |
| COC(=O)C1[C]N[SiH2]C1 | 62 ± 3 |  |
| [C-]#[N+]CC([SiH3])C(=O)OC | 78 ± 3 |  |

# N#C[C@H](C[C@H]1CO1)c1ccc(Cl)cc1

| product | reaction energy (kJ/mol) | kind |
|---|---|---|
| N#CC(CCC=O)c1ccc(Cl)cc1 | -85 ± 4 |  |
| N#CC(/C=C\CO)c1ccc(Cl)cc1 | -28 ± 4 |  |

# CC(C)C(C)C#N

| product | reaction energy (kJ/mol) | kind |
|---|---|---|
| C=CC.CC=C=N | 221 ± 2 | loss of propene |
| C[C@H]1[C]NC[C@@H]1C | 170 ± 2 |  |
| CC(=C=N)C(C)C | 114 ± 2 |  |
| C#N.CC=C(C)C | 123 ± 2 | loss of hydrogen cyanide |
| [C-]#[N+]C(C)(C)CC | 82 ± 2 |  |
| C[C@H]1CC(=N)[C@@H]1C | 90 ± 2 |  |
| C=CC.CCC#N | 106 ± 2 | loss of propene |
| C.C/C=C(\C)C#N | 80 ± 2 | loss of methane |
| CC(C)C1CC1=N | 166 ± 2 |  |
| CC1C(=N)C1(C)C | 160 ± 2 |  |

# C#CC(C)C#N

| product | reaction energy (kJ/mol) | kind |
|---|---|---|
| CC1(C#N)C=C1 | 60 ± 2 |  |
| C#CC1(C)C=N1 | 161 ± 2 |  |
| [C-]#[N+]C=C=CC | 82 ± 2 | [2,3] sigmatropic shift |
| C=C1CC1C#N | 9 ± 2 |  |
| C#CC1CC1=N | 150 ± 2 |  |